[2+2] cycloaddition, calculated barrier (gas phase, no zero-point energy; relative to separate molecules; closed-shell steps only; ±2 kJ/mol)

(barrier; kJ/mol)
- S=C=S.c1ccoc1 → S=C1S[C@@H]2OC=C[C@H]12: 205
- C1=CCC=C1.S=C=S → S=C1S[C@@H]2CC=C[C@H]12: 206
- C=CO.S=C=S → OC1CSC1=S: 214
- C=CC=C.S=C=S → C=CC1CSC1=S: 218
- C=COC.S=C=S → COC1CSC1=S: 231
- C#N.S=C=S → S=C1N=CS1: 257